Computed reactant, transition state and product (electronic energies, gas phase; ±0.7 kcal/mol)

CC1C=CC(N)=C(S)S1 → C/C=C\C=C(\N)C(=S)S (ring opening)

Reactant (Å):
C 0.959 0.510 1.858
C -0.532 0.494 1.537
C -0.871 1.439 0.418
C -0.692 1.107 -0.868
C -0.270 -0.219 -1.297
N 0.200 -0.313 -2.611
C -0.441 -1.296 -0.490
S -0.161 -2.928 -1.080
S -1.134 -1.164 1.114
H 1.530 0.175 0.993
H 1.277 1.523 2.106
H 1.177 -0.146 2.698
H -1.103 0.758 2.428
H -1.220 2.431 0.676
H -0.885 1.832 -1.648
H 0.802 0.453 -2.872
H 0.630 -1.204 -2.814
H 0.666 -3.317 -0.099

Transition state (Å), 32.6 kcal/mol above it:
C 1.077 0.816 1.852
C -0.397 0.953 1.610
C -0.928 1.399 0.413
C -0.461 0.984 -0.841
C 0.008 -0.288 -1.163
N 0.343 -0.550 -2.507
C -0.305 -1.424 -0.359
S -0.617 -2.871 -1.331
S -0.570 -1.493 1.286
H 1.606 0.504 0.956
H 1.459 1.796 2.155
H 1.286 0.106 2.648
H -0.980 1.166 2.500
H -1.802 2.039 0.437
H -0.660 1.626 -1.696
H 0.564 0.285 -3.026
H 1.075 -1.235 -2.613
H -0.765 -3.677 -0.274

Product (Å), at 21.0 kcal/mol:
C 0.993 1.252 1.981
C -0.445 1.437 1.627
C -0.996 1.195 0.435
C -0.276 0.769 -0.781
C 0.003 -0.478 -1.210
N 0.470 -0.723 -2.514
C -0.337 -1.712 -0.468
S -1.016 -2.937 -1.530
S -0.096 -1.939 1.125
H 1.566 0.887 1.131
H 1.426 2.193 2.326
H 1.095 0.528 2.788
H -1.096 1.800 2.413
H -2.053 1.409 0.307
H -0.047 1.563 -1.490
H 0.740 0.118 -3.000
H 1.208 -1.411 -2.555
H -1.205 -3.814 -0.536

Bond lengths, start to saddle to product (Å; atoms in order): C2–S9 1.81, 2.47, 3.43


C#CC(Br)(CF)C(=C)CC → C#CCC.C=C=C(Br)CF

Reactant (Å):
C -3.387 0.456 0.519
C -2.233 0.612 0.212
C -0.866 0.806 -0.249
Br -0.336 2.636 0.309
C -0.935 0.805 -1.780
F 0.248 1.198 -2.361
C 0.126 -0.179 0.343
C -0.276 -1.046 1.274
C 1.543 -0.115 -0.168
C 2.537 -0.956 0.616
H -4.399 0.326 0.812
H -1.160 -0.211 -2.110
H -1.718 1.487 -2.104
H -1.297 -1.068 1.625
H 0.415 -1.753 1.707
H 1.555 -0.419 -1.216
H 1.861 0.928 -0.168
H 2.554 -0.671 1.667
H 2.301 -2.018 0.556
H 3.538 -0.817 0.212

Transition state (Å), 70.4 kcal/mol above it:
C -2.817 -0.064 0.856
C -2.248 0.785 0.105
C -1.074 1.138 -0.473
Br -0.268 2.755 0.182
C -0.966 0.981 -1.969
F 0.340 1.043 -2.406
C 0.216 -0.468 0.429
C -0.457 -1.215 1.174
C 1.567 -0.156 -0.097
C 2.639 -0.843 0.746
H -3.798 -0.297 1.222
H -1.380 0.011 -2.247
H -1.511 1.780 -2.470
H -1.828 -0.784 1.187
H -0.428 -2.057 1.834
H 1.626 -0.487 -1.132
H 1.729 0.920 -0.111
H 2.591 -0.504 1.779
H 2.506 -1.923 0.736
H 3.629 -0.613 0.353

Product (Å), at 30.0 kcal/mol:
C -2.710 0.154 0.585
C -1.957 0.884 -0.194
C -1.198 1.593 -0.981
Br -0.242 3.083 -0.289
C -0.991 1.315 -2.430
F 0.319 0.922 -2.661
C 0.518 -1.484 1.206
C -0.142 -2.286 1.820
C 1.359 -0.528 0.485
C 2.836 -0.691 0.837
H -3.760 0.377 0.716
H -1.648 0.507 -2.743
H -1.173 2.207 -3.028
H -2.279 -0.687 1.114
H -0.718 -2.996 2.359
H 1.209 -0.660 -0.587
H 1.028 0.483 0.719
H 3.002 -0.520 1.898
H 3.180 -1.695 0.598
H 3.435 0.023 0.274

Changing bonds at start, saddle and product (Å; atoms numbered as listed): C3–C7 1.52, 2.25, 4.15; C8–H14 1.08, 1.44, 2.76; C1–H14 2.81, 1.27, 1.08